Loss of methanol, calculated (gas phase, electronic energies; closed-shell steps only)

barrier in eV
CCC(NCO)OC>>CC/C=N/CO.CO  2.61 ± 0.02
COC1(C)C=COC1>>CO.Cc1ccoc1  3.16 ± 0.09
CO[C@@]1(N)CC[C@@H](O)[C@@H]1C>>CC1=C(N)CCC1O.CO  2.46 ± 0.03
COC1(C)C=COC1>>CC1=C=COC1.CO  3.25 ± 0.02
CCN(CO)CF>>C/C=N/CF.CO  3.80 ± 0.02
COC(C)(C)OP>>C=C(C)OP.CO  2.95 ± 0.02